Calculated reactions, lowest barriers found (electronic energies, gas phase; reactants and products apart; closed-shell steps only)

reactant: CC(O)(Br)/C(CF)=C1\C=CC1
product: Br.CC(=O)/C(CF)=C1\C=CC1
barrier: 26.7 ± 0.8 kcal/mol
reaction energy: 7.8 ± 0.8 kcal/mol

reactant: CC(O)(Br)/C(CF)=C1\C=CC1
product: C=CC=C=C(CF)C(C)(O)Br
barrier: 41.5 ± 0.8 kcal/mol
reaction energy: 1.9 ± 0.8 kcal/mol

reactant: CC(O)(Br)/C(CF)=C1\C=CC1
product: C[C@@](O)(Br)[C@H](CF)C1=CC=C1
barrier: 86.6 ± 0.8 kcal/mol
reaction energy: 35.6 ± 0.8 kcal/mol

reactant: CC(O)(Br)/C(CF)=C1\C=CC1
product: O[C@@]1(Br)C[C@]1(CF)C1=CCC1
barrier: 88.8 ± 0.8 kcal/mol
reaction energy: 12.3 ± 0.8 kcal/mol

---

reactant: NN[C@@]1(C[C@H](N)O)CS1
product: N.NNC1(CC=O)CS1
barrier: 48.8 ± 0.6 kcal/mol
reaction energy: 11.8 ± 0.6 kcal/mol

reactant: NN[C@@]1(C[C@H](N)O)CS1
product: N=C(CSN)CC(N)O
barrier: 58.0 ± 2.1 kcal/mol
reaction energy: -18.0 ± 0.6 kcal/mol

reactant: NN[C@@]1(C[C@H](N)O)CS1
product: NN/C(=C/C([NH3+])O)C[S-]
barrier: 75.2 ± 0.7 kcal/mol
reaction energy: 39.5 ± 0.6 kcal/mol

---

reactant: C/C=C(\C)C(C)OC
product: C/C=C(\C)CC.C=O
barrier: 48.5 ± 0.4 kcal/mol
reaction energy: 12.4 ± 0.3 kcal/mol

reactant: C/C=C(\C)C(C)OC
product: C/C=C(/C)CC.C=O
barrier: 50.5 ± 0.3 kcal/mol
reaction energy: 12.3 ± 0.3 kcal/mol

reactant: C/C=C(\C)C(C)OC
product: C=C/C(C)=C/C.CO
barrier: 68.1 ± 0.3 kcal/mol
reaction energy: 15.8 ± 0.3 kcal/mol

reactant: C/C=C(\C)C(C)OC
product: COC1(C)[C@@H](C)[C@@H]1C
barrier: 81.3 ± 2.0 kcal/mol
reaction energy: 8.4 ± 0.3 kcal/mol

reactant: C/C=C(\C)C(C)OC
product: C.C/C=C(\C)C(C)=O
barrier: 91.2 ± 2.0 kcal/mol
reaction energy: -7.7 ± 0.3 kcal/mol

---

reactant: C=CC(C=C=O)(OC)ON
product: C/C=C(/C=C=O)OC.N=O
barrier: 43.9 ± 0.7 kcal/mol
reaction energy: 26.1 ± 2.1 kcal/mol

reactant: C=CC(C=C=O)(OC)ON
product: C=CC1(OC)CC(=O)NO1
barrier: 48.6 ± 0.7 kcal/mol
reaction energy: -30.0 ± 0.7 kcal/mol

reactant: C=CC(C=C=O)(OC)ON
product: C#COC/C=C(\OC)ON
barrier: 60.6 ± 0.7 kcal/mol
reaction energy: 41.0 ± 0.7 kcal/mol

reactant: C=CC(C=C=O)(OC)ON
product: C=CC(=C=C=O)OC.NO
barrier: 61.4 ± 0.7 kcal/mol
reaction energy: 17.9 ± 0.7 kcal/mol

---

reactant: C=C(O)C(O)/C(C)=C\C
product: C=C=O.CC/C(C)=C/O
barrier: 47.0 ± 0.4 kcal/mol
reaction energy: 15.0 ± 0.4 kcal/mol

reactant: C=C(O)C(O)/C(C)=C\C
product: C/C=C(/C)C(=O)C(C)O
barrier: 59.7 ± 0.4 kcal/mol
reaction energy: -13.5 ± 0.4 kcal/mol

reactant: C=C(O)C(O)/C(C)=C\C
product: C/C=C(/C)C(O)C(C)=O
barrier: 60.4 ± 0.4 kcal/mol
reaction energy: -14.2 ± 0.4 kcal/mol

reactant: C=C(O)C(O)/C(C)=C\C
product: C/C=C/C.C=C(O)C=O
barrier: 79.0 ± 0.4 kcal/mol
reaction energy: 9.4 ± 0.4 kcal/mol

---

reactant: C=C1N=N1.N#CC1(Br)CN1
product: BrC1(C2=NCC3=NN32)CN1
barrier: 32.0 ± 0.8 kcal/mol
reaction energy: -8.6 ± 0.7 kcal/mol

reactant: C=C1N=N1.N#CC1(Br)CN1
product: BrC1(C2=NN3N=C3C2)CN1
barrier: 37.2 ± 0.7 kcal/mol
reaction energy: 1.5 ± 0.7 kcal/mol

reactant: C=C1N=N1.N#CC1(Br)CN1
product: CC1=NN1N1CC1(Br)C#N
barrier: 45.7 ± 0.7 kcal/mol
reaction energy: -8.4 ± 0.7 kcal/mol

reactant: C=C1N=N1.N#CC1(Br)CN1
product: CC1(N2CC2(Br)C#N)N=N1
barrier: 50.5 ± 0.8 kcal/mol
reaction energy: -39.2 ± 0.7 kcal/mol

reactant: C=C1N=N1.N#CC1(Br)CN1
product: N#C[C@@]1(Br)N[C@@H]1CC1=NN1
barrier: 53.0 ± 2.1 kcal/mol
reaction energy: -25.8 ± 0.7 kcal/mol

reactant: C=C1N=N1.N#CC1(Br)CN1
product: CC1=NN1[C@@H]1N[C@@]1(Br)C#N
barrier: 60.6 ± 0.7 kcal/mol
reaction energy: -27.3 ± 0.7 kcal/mol